Easiest reactions found, calculated (gas phase, no zero-point energy; products apart, ions in contact; closed-shell steps only)

reaction, barrier, reaction energy (kJ/mol)
C#CC(SCC)=C(C)C >> C#CC(=S)C(C)C.C=C  211 ± 3  117 ± 3
C#CC(SCC)=C(C)C >> C=C1CCSC1=C(C)C  282 ± 9  -128 ± 3
C#CC(SCC)=C(C)C >> C#CC1SCCC1(C)C  403 ± 3  -53 ± 3
C#CC(SCC)=C(C)C >> C#CC1(C(C)C)CCS1  446 ± 3  15 ± 3
CN(C)COC(=N)CF >> C[N+]1(C)COC(=N)C1.[F-]  292 ± 3  104 ± 3
CN(C)COC(=N)CF >> CN(C)C=O.N=CCF  296 ± 3  20 ± 3
CN(C)COC(=N)CF >> CN(C)CO.N#CCF  311 ± 3  76 ± 3
CN(C)COC(=N)CF >> CN(C)CO/C(N)=C\F  313 ± 3  79 ± 3
CN(C)COC(=N)CF >> CN(C)C=O.N[C]CF  365 ± 3  138 ± 3
CN(C)COC(=N)CF >> C=NC.CNC(=O)CF  389 ± 3  10 ± 3
CN(C)COC(=N)CF >> CN1COC(N)(CF)C1  419 ± 3  -16 ± 3